Calculated reactions and barriers (gas phase, electronic energies; relative to separate molecules; from a machine-learned potential, ±0.7 kcal/mol)

ClC/[CH:2]=[CH:1]\Br.c1c[cH:4][nH][cH:3]1>>ClC[C@@H:2]1[C@H:1](Br)[C@H:4]2C=C[C@@H:3]1N2
formed C1-C4, C2-C3
barrier 25.6 kcal/mol   ΔE -7.2 kcal/mol

ClC/[CH:2]=[CH:1]\Br.c1c[cH:4][nH][cH:3]1>>ClC[C@@H:2]1[C@H:1](Br)[C@@H:4]2C=C[C@H:3]1N2
formed C1-C4, C2-C3
barrier 26.8 kcal/mol   ΔE -5.9 kcal/mol

Br/[CH:1]=C\[CH2:2][Cl:3].c1c[cH:4][cH:5][nH]1>>Br[C@H:1](C=[CH2:2])[C@@H:5]1NC=C[C@@H:4]1[Cl:3]
broken C2-Cl3; formed C1-C5, Cl3-C4
barrier 42.0 kcal/mol   ΔE -0.3 kcal/mol

ClC/C=[CH:1]\Br.c1c[cH:3][nH][cH:2]1>>ClC/C=[C:1](\Br)[CH:3]1C=C[CH2:2]N1
broken C1-H4; formed C1-C3, H4-C2
barrier 53.1 kcal/mol   ΔE 1.2 kcal/mol

Cl[CH2:1]/C=C\Br.c1c[cH:3][nH][cH:2]1>>Cl[C@@H:1](/C=C\Br)[C@@H:3]1C=C[CH2:2]N1
broken C1-H4; formed C1-C3, H4-C2
barrier 62.1 kcal/mol   ΔE 2.5 kcal/mol